Computed reactant, transition state and product (electronic energies, gas phase; ±5 kJ/mol)

COC1CN(O)C1 → C=COC.C=NO (retro-[2+2] cycloaddition)

Start (Å)
C 2.030 1.224 0.420
O 0.952 1.066 -0.477
C -0.185 0.573 0.167
C -0.223 -0.927 0.534
N -1.618 -0.929 0.051
O -2.008 -2.083 -0.657
C -1.346 0.260 -0.779
H 1.763 1.894 1.241
H 2.343 0.263 0.837
H 2.854 1.654 -0.141
H -0.473 1.214 1.004
H -0.094 -1.260 1.559
H 0.444 -1.477 -0.142
H -1.354 -2.205 -1.361
H -2.175 0.954 -0.883
H -0.938 -0.010 -1.760

Saddle point (Å), 215 kJ/mol above the start
C 1.910 1.436 0.424
O 0.849 1.044 -0.421
C -0.101 0.211 0.240
C 0.465 -1.121 0.589
N -2.375 -0.606 -0.124
O -2.590 -1.815 -0.715
C -1.267 0.099 -0.738
H 1.531 1.938 1.319
H 2.519 0.583 0.730
H 2.525 2.129 -0.142
H -0.452 0.714 1.147
H 0.750 -1.372 1.599
H 0.686 -1.827 -0.199
H -1.959 -1.923 -1.443
H -1.600 1.106 -0.994
H -0.914 -0.385 -1.658

Product (Å), 18 kJ/mol from the start
C 1.362 1.688 0.372
O 1.269 0.369 -0.152
C 1.035 -0.583 0.783
C 0.821 -1.856 0.453
N -2.749 -0.028 -0.817
O -2.403 -0.897 0.200
C -1.792 0.364 -1.561
H 0.455 1.951 0.917
H 2.228 1.783 1.027
H 1.478 2.350 -0.479
H 1.020 -0.238 1.811
H 0.648 -2.583 1.229
H 0.852 -2.179 -0.577
H -1.441 -1.037 0.183
H -2.055 1.043 -2.357
H -0.755 0.067 -1.417

Changing bonds at start, saddle and product (Å; atoms numbered as listed): C3–C7 1.53, 1.53, 3.79; C4–N5 1.48, 2.97, 4.21